Calculated start, saddle point and product (gas phase, no zero-point energy; ±3 kJ/mol)

CC1C/C(=N/P)C(=S)C1=S → CC1CC2=C(SPN2)C1=S

Reactant (Å):
C -1.636 1.139 -1.109
C -0.521 1.522 -0.133
C 0.829 0.928 -0.558
C 0.895 -0.415 0.134
N 1.690 -1.342 -0.237
P 2.045 -2.809 0.529
C -0.039 -0.396 1.278
S -0.156 -1.546 2.421
C -0.802 0.882 1.211
S -1.777 1.470 2.360
H -2.598 1.495 -0.747
H -1.691 0.056 -1.226
H -1.441 1.577 -2.088
H -0.490 2.605 -0.025
H 1.655 1.544 -0.196
H 0.935 0.823 -1.636
H 2.487 -3.472 -0.635
H 0.817 -3.497 0.640

Transition state (Å), 139 kJ/mol above it:
C -1.759 1.389 -1.009
C -0.471 1.385 -0.192
C 0.678 0.615 -0.879
C 0.913 -0.552 0.026
N 2.043 -1.282 0.146
P 1.804 -2.664 1.093
C 0.062 -0.555 1.132
S 0.205 -1.706 2.387
C -0.685 0.690 1.148
S -1.625 1.231 2.362
H -2.555 1.885 -0.458
H -2.073 0.366 -1.225
H -1.608 1.908 -1.955
H -0.177 2.414 0.010
H 1.589 1.209 -0.961
H 0.405 0.289 -1.884
H 2.684 -2.654 -0.223
H 0.774 -3.403 0.466

Product (Å), at -163 kJ/mol:
C -1.712 1.307 -1.077
C -0.471 1.313 -0.193
C 0.723 0.558 -0.829
C 0.961 -0.559 0.131
N 1.898 -1.545 0.095
P 1.658 -2.817 1.246
C 0.129 -0.511 1.206
S 0.468 -1.617 2.530
C -0.739 0.618 1.143
S -1.804 1.113 2.279
H -2.537 1.797 -0.563
H -2.009 0.283 -1.304
H -1.520 1.829 -2.013
H -0.196 2.346 0.023
H 1.608 1.191 -0.914
H 0.488 0.185 -1.828
H 2.691 -1.499 -0.518
H 0.564 -3.425 0.572

Changing bonds at start, saddle and product (Å; atoms numbered as listed): P6–H17 1.41, 1.58, 2.43; N5–H17 2.31, 1.56, 1.00; P6–S8 3.16, 2.27, 2.12